Computed barriers for different R in [R]CC=S ([1,3] hydrogen shift) (electronic energies, gas phase; closed-shell steps only; lowest routes found; from a machine-learned potential, ±1.8 kJ/mol)

R = 2-hydroxyethyl: OCCCC=S → OCC/C=C/S

| R | barrier relative to R = H (kJ/mol) | reaction energy (kJ/mol) |
|---|---|---|
| methylthio | -32 | +2 |
| mercapto | -29 | +5 |
| cyclopropyl | -25 | -1 |
| dihydroxyboryl | -25 | +1 |
| cyclobutyl | -20 | +2 |
| methoxycarbonyl | -20 | -13 |
| acetyl | -19 | -13 |
| carboxy | -18 | -14 |
| trifluoromethoxy | -17 | -1 |
| ethyl | -17 | +3 |
| isopropyl | -17 | +4 |
| nitro | -17 | -13 |
| allyl | -15 | +3 |
| 2-thienyl | -14 | -13 |
| chloro | -14 | +3 |
| 2-furyl | -14 | -16 |
| ethynyl | -13 | -13 |
| propynyl | -12 | -13 |
| dimethylphosphino | -12 | +5 |
| chloromethyl | -10 | +2 |
| bromo | -7 | +9 |
| cyanomethyl | -1 | +1 |
| acetamido | -1 | +2 |
| H | 0 | +11 |
| hydroxymethyl | +1 | +10 |
| oxiranyl | +2 | -1 |
| difluoromethyl | +2 | +6 |
| tert-butyl | +5 | +3 |
| trifluoromethyl | +5 | +4 |
| fluoromethyl | +7 | +4 |
| 2-hydroxyethyl | +7 | -2 |
| carboxymethyl | +7 | +6 |
| propargyl | +9 | +3 |
| 2-oxopropyl | +13 | +13 |
(R = H: 243 kJ/mol)